Computed reactant, transition state and product (gas phase, electronic energies; machine-learned potential, ±0.02 eV)

C1NOC2ON12 → O=C/[NH+]=C\N[O-]

Reactant (Å):
C 0.587 -0.634 0.660
N -0.661 -0.061 1.151
O -1.385 0.203 -0.069
C -0.408 0.503 -0.994
O 0.566 1.400 -0.598
N 0.839 -0.105 -0.689
H 0.489 -1.711 0.525
H 1.401 -0.403 1.339
H -0.444 0.870 1.494
H -0.800 0.548 -2.000

Transition state (Å), 1.69 eV above it:
C 0.613 -0.477 0.742
N -0.609 -0.022 1.165
O -1.325 0.319 0.023
C -0.286 0.588 -1.016
O 0.396 1.649 -0.897
N 0.835 -0.350 -0.600
H 0.513 -1.529 0.043
H 1.407 -0.605 1.467
H -0.585 0.727 1.846
H -0.778 0.311 -1.951

Product (Å), at -1.77 eV:
C 0.405 -0.275 0.892
N -0.662 0.284 1.409
O -1.731 0.594 0.826
C 0.235 0.426 -1.415
O 0.163 1.601 -1.171
N 0.453 -0.549 -0.469
H 0.526 -1.502 -0.780
H 1.224 -0.490 1.557
H -0.591 0.518 2.401
H 0.159 0.006 -2.427

Bond lengths, start to saddle to product (Å; atoms in order): C1–H7 1.09, 1.27, 2.08; O3–C4 1.38, 1.49, 2.99; O5–N6 1.53, 2.07, 2.28; N6–H7 2.04, 1.38, 1.01


COC1(C)[BH2-][O+]=CC1=O → COC1(C)BOCC1=O (hydrogen shift)

Reactant (Å):
B 1.012 0.945 1.263
C 0.207 0.241 0.016
C -1.274 0.641 0.070
O 0.837 0.544 -1.206
C 0.144 0.148 -2.379
C 0.315 -1.218 0.370
O 0.464 -2.214 -0.299
C 0.401 -1.289 1.884
O 0.740 -0.239 2.420
H 0.517 1.928 1.728
H 2.202 0.929 1.152
H -1.889 0.078 -0.632
H -1.675 0.487 1.073
H -1.351 1.704 -0.153
H -0.116 -0.910 -2.357
H -0.758 0.744 -2.531
H 0.825 0.330 -3.205
H 0.250 -2.194 2.472

Transition state (Å), 1.04 eV above it:
B 0.927 0.724 1.303
C 0.041 0.285 0.024
C -1.413 0.724 0.039
O 0.730 0.600 -1.169
C 0.104 0.181 -2.373
C 0.260 -1.191 0.377
O 0.254 -2.209 -0.261
C 0.722 -1.096 1.839
O 0.146 -0.165 2.478
H 1.160 1.772 1.811
H 2.017 0.096 1.212
H -2.020 0.165 -0.673
H -1.837 0.581 1.032
H -1.467 1.784 -0.209
H -0.129 -0.884 -2.351
H -0.808 0.749 -2.567
H 0.816 0.377 -3.167
H 1.343 -1.842 2.340

Product (Å), at -1.88 eV:
B 0.441 1.095 1.452
C -0.167 0.409 0.151
C -1.599 0.699 -0.235
O 0.797 0.759 -0.862
C 0.564 0.197 -2.147
C 0.093 -1.065 0.486
O -0.378 -2.032 -0.060
C 1.084 -1.121 1.640
O 1.115 0.195 2.203
H 0.384 2.229 1.795
H 2.078 -1.390 1.286
H -1.955 0.013 -1.002
H -2.250 0.589 0.633
H -1.683 1.723 -0.595
H 0.482 -0.890 -2.104
H -0.340 0.607 -2.599
H 1.422 0.474 -2.751
H 0.765 -1.836 2.394

Changing bonds at start, saddle and product (Å; atoms numbered as listed): B1–H11 1.20, 1.26, 2.98; C8–H11 2.95, 1.87, 1.09